Computed reactions and their energies (gas phase, electronic energies; reactants and products apart; closed-shell steps only; machine-learned potential)

N/C=N\OCO.O=C1CC=C1F

| product | reaction energy (kcal/mol) | kind |
|---|---|---|
| N=CN(OCO)C1(F)CCC1=O | -13.4 ± 0.8 | addition |
| O=C1C[C@@H](N/C=N\OCO)[C@@H]1F | -13.8 ± 0.8 | addition |

---

CC/C(O)=N\C(N)Cl

| product | reaction energy (kcal/mol) | kind |
|---|---|---|
| CCC(=O)NC(N)Cl | -10.0 ± 0.6 | [1,3] hydrogen shift |
| C/C=C(O)/N=C\N.Cl | 19.3 ± 0.6 | loss of hydrogen chloride |

---

C=C(CC)N=O.NC#CNCS

| product | reaction energy (kcal/mol) | kind |
|---|---|---|
| CC/C(CSCNC#CN)=N/O | -36.2 ± 0.8 | addition |
| CC/C(CNC#CNCS)=N/O | -31.7 ± 0.8 | addition |
| CCC(C)(N=O)C(N)=C=NCS | -33.5 ± 0.8 | addition |

---

CCC(=O)SC(C)Cl

| product | reaction energy (kcal/mol) | kind |
|---|---|---|
| C=CSC(=O)CC.Cl | 18.3 ± 0.6 | loss of hydrogen chloride |
| CCC(=S)OC(C)Cl | 9.4 ± 0.6 | [1,3] shift of a group |
| CC(S)Cl.CC=C=O | 35.5 ± 0.6 |  |
| C/C=C(/O)SC(C)Cl | 17.7 ± 0.6 | [1,3] hydrogen shift |

---

CC=C=C1CCCC=C1Cl

| product | reaction energy (kcal/mol) | kind |
|---|---|---|
| C/C=C/C1=C(Cl)C=CCC1 | -14.8 ± 0.7 | [1,5] hydrogen shift |
| C=CC1=C2CCCCC12Cl | 21.1 ± 0.7 |  |
| C/C=C1/C2=C(Cl)C1CCC2 | 41.0 ± 0.7 | ring closure (ring of 4) |
| C=CC/C=C(/Cl)C#CCC | 24.8 ± 0.7 |  |

---

CSC1(O)CCN1C

| product | reaction energy (kcal/mol) | kind |
|---|---|---|
| CN1CCC1=O.CS | -3.9 ± 0.6 | loss of methanethiol |
| CNCCC(=O)SC | -20.4 ± 0.6 |  |
| CCN(C)C(=O)SC | -30.9 ± 0.6 |  |

---

C=C=C1CSC(=O)OC1F

| product | reaction energy (kcal/mol) | kind |
|---|---|---|
| C=C=C(C=O)CSC(=O)F | -3.1 ± 0.7 |  |
| C=C1OC(=O)SC/C1=C/F | -9.9 ± 0.7 | [3,3] sigmatropic shift |
| C=C1OC(=S)OC(F)C1=C | 2.4 ± 0.7 | [3,3] sigmatropic shift |
| C#CC1=COC(=O)SC1.F | 13.4 ± 0.7 | loss of hydrogen fluoride |
| C=C=C(CSC=O)C(=O)F | -1.6 ± 0.7 |  |

---

N=CC(O)ON

| product | reaction energy (kcal/mol) | kind |
|---|---|---|
| NO[C@@H]1O[C@H]1N | 13.7 ± 0.4 |  |
| N=CC=O.NO | 15.9 ± 0.4 |  |
| N/C=C(/O)ON | 5.2 ± 0.4 | [1,3] hydrogen shift |

---

CCC1(ON=O)C=CC=[NH+]1

| product | reaction energy (kcal/mol) | kind |
|---|---|---|
| CCC1(O)C=CC=[N+]1N=O | 7.7 ± 0.7 |  |

---

CCC1(O)CCCN=C1C

| product | reaction energy (kcal/mol) | kind |
|---|---|---|
| CC.CC1=C(O)CCC=N1 | 18.9 ± 0.7 | loss of ethane |
| C.[C-]#[N+]CCCC(=O)CC | 25.1 ± 0.7 | loss of methane |
| CC.CC1=NCCCC1=O | 9.2 ± 0.7 | loss of ethane |
| CCC/N=C(/C)C(=O)CC | 9.6 ± 0.7 |  |
| C/C=N/CCCC(=O)CC | 6.4 ± 0.7 |  |

---

C=C1C[C@@](C)(O)[C@H]1C

| product | reaction energy (kcal/mol) | kind |
|---|---|---|
| C/C=C(\C)CC(C)=O | -17.8 ± 0.3 |  |
| C=C(C)C(C)C(C)=O | -17.8 ± 0.3 |  |
| C=C(CC)CC(C)=O | -16.5 ± 0.3 |  |

---

C[C@@H]1OC[C@@]1(C)C=O

| product | reaction energy (kcal/mol) | kind |
|---|---|---|
| C=C(C)C=O.CC=O | 0.9 ± 0.3 | retro-[2+2] cycloaddition |
| CCOCC(C)=C=O | 1.9 ± 0.3 |  |
| C/C=C(\C)C=O.C=O | 6.6 ± 0.3 | retro-[2+2] cycloaddition |
| C=COC/C(C)=C/O | 6.7 ± 0.3 |  |
| C=CC(C)(C=O)CO | -4.8 ± 0.3 |  |
| CC1=COC1.CC=O | 30.3 ± 0.3 | loss of acetaldehyde |